CC(=O)OCN with 11 partners: lowest computed barriers found (gas phase, no zero-point energy; reactants and products apart; closed-shell steps only; machine-learned potential, ±2 kJ/mol)

| partner | products | barrier (kJ/mol) | reaction energy (kJ/mol) |
|---|---|---|---|
| hydrogen chloride | CC(O)(Cl)OCN | 85 | 21 |
| hydrogen fluoride | CC(=O)O.NCF | 97 | 4 |
| hydrogen bromide | CC(=O)Br.NCO | 112 | 52 |
| ozone | CC(=O)OCNOOO | 118 | -56 |
| 1-methoxybutadiene | CO[C@H]1C=CC[C@](C)(OCN)O1 | 150 | -29 |
| ethanol | CCOC(C)(O)OCN | 168 | 17 |
| hydroxylamine | CC(=O)NO.NCO | 179 | 13 |
| methyl vinyl ether | C=C(OCN)OC(C)OC | 200 | 46 |
| hydrogen cyanide | CC(=O)OCNC=N | 244 | -54 |
| cyclopentadiene | CC(=O)[C@H]1C=C[C@@H](OCN)C1 | 248 | 5 |
| silane | NCOC(=O)C[SiH3].[H][H] | 341 | 32 |